Calculated reactions (gas phase, electronic energies; machine-learned potential)

# N#CC12CCBN1C2

| product | barrier (kcal/mol) |
|---|---|
| N#CC1C=NBCC1 | 43.8 ± 0.6 |
| B=NCC(C#N)C=C | 58.3 ± 0.6 |
| N#CC12[CH-][NH+]1BCC2 | 59.7 ± 0.6 |
| BN1CC1(C#N)C=C | 60.1 ± 0.6 |
| N#CC1=CCBNC1 | 61.3 ± 0.6 |
| N=C=C1CCB=NC1 | 91.5 ± 2.1 |